Isomers, calculated energies in kcal/mol (gas phase, electronic energies; best shapes found; ±0.6 kcal/mol)

| isomer | energy |
|---|---|
| N/N=C/C=C/Br | 0.0 |
| NN1C=CC1Br | 23.8 |
| N=[N+]1[CH-]CC1Br | 29.2 |

---

| isomer | energy |
|---|---|
| C=C/C(N)=C(\C=C)C=O | 0.0 |
| C#C/C(N)=C(\C=O)CC | 16.7 |
| C=C1C(=N)C2(CC2)C1O | 28.3 |
| C=C=C(N)C1(C=O)CC1 | 29.0 |
| C#C[C@@]1(N)[C@@H](O)C12CC2 | 60.5 |
| NC#CCOC=C1CC1 | 66.8 |

---

| isomer | energy |
|---|---|
| C1CCc2[nH]nnc2C1 | 0.0 |
| Cc1nnn2c1CCC2 | 7.9 |
| C=CCc1n[nH]nc1C | 14.5 |
| C=CCc1[nH]nnc1C | 18.7 |
| C=CCC1N=NN=C1C | 42.0 |
| C=C1N=NN[C@@]12C[C@H]2C | 52.3 |
| C=C1CC12NNN=C2C | 72.1 |

---

| isomer | energy |
|---|---|
| CP(C)C1=NNCC1 | 0.0 |
| C/C=C(\N=N)P(C)C | 21.5 |
| CP(C)C1=CC[NH2+][N-]1 | 39.0 |

---

| isomer | energy |
|---|---|
| C[SiH](C)C(=O)C#N | 0.0 |
| C[Si]1(C)OC1=C=N | 19.1 |
| C[Si](C)=C(O)C#N | 19.7 |

---

| isomer | energy |
|---|---|
| CCC1(Br)SC1=S | 0.0 |
| CCC(=S)C(=S)Br | 0.3 |
| S=C1CCC1(S)Br | 5.3 |
| S[C@@]12CC[C@]1(Br)S2 | 9.8 |